Computed barriers and reaction energies (electronic energies, gas phase; relative to separate molecules; products apart, ions in contact; closed-shell steps only; machine-learned potential)

C1=C=[N:3][CH:2]2C[C:1]=1[O:4]2>>C(C#[N:3])#[C:1]C[CH:2]=[O:4]
broken C1–O4, C2–N3
reaction energy -498 ± 2 kJ/mol   barrier 16 ± 2 kJ/mol

C1=C=C2O[CH:2](N=1)[CH2:1]2>>C1#CC(=[CH2:1])O[CH:2]=N1
broken C1–C2
reaction energy -266 ± 2 kJ/mol   barrier 21 ± 3 kJ/mol

C1=C=C2C[CH:1](N=1)[O:2]2>>C1#CC(=[O:2])C[CH:1]=N1
broken C1–O2
reaction energy -332 ± 2 kJ/mol   barrier 29 ± 2 kJ/mol

O=[C:1]1C=C[C][NH:2]1>>O=[C:1]=CC=C=[NH:2]
broken C1–N2
reaction energy -13 ± 2 kJ/mol   barrier 108 ± 2 kJ/mol

O=C1C=C[C:2][NH:1]1>>O=C1C=C[CH:2]=[N:1]1
broken N1–H3; formed C2–H3
reaction energy -126 ± 2 kJ/mol   barrier 203 ± 2 kJ/mol

[C]1C=CC(=[O:1])[NH:2]1>>C1=CC=C([OH:1])[N:2]=1
broken N2–H3; formed O1–H3
reaction energy +141 ± 9 kJ/mol   barrier 268 ± 9 kJ/mol

O=C1C=[CH:3][C:2][NH:1]1>>O=C(C=[CH2:3])[N+:1]#[C-:2]
broken N1–H4, C2–C3; formed C3–H4
reaction energy -52 ± 2 kJ/mol   barrier 385 ± 2 kJ/mol

C(=C1\CCCC1=[O:3])/[S:2][CH3:1]>>C(C1=C([O:3][CH3:1])CCC1)=[S:2]
broken C1–S2; formed C1–O3
reaction energy +67 ± 3 kJ/mol   barrier 281 ± 3 kJ/mol

CS/C=[C:1]1/CC[CH2:2][C:3]1=O>>CS/C=[CH:1]/CC[CH:2]=[C:3]=O
broken C1–C3, C2–H4; formed C1–H4
reaction energy +113 ± 3 kJ/mol   barrier 324 ± 3 kJ/mol

C1CC(=[O:3])/C(=[CH:2]\S[CH3:1])C1>>C1CC2=C(C1)[O:3][CH2:1]S[CH2:2]2
broken C1–H4; formed C1–O3, C2–H4
reaction energy +11 ± 3 kJ/mol   barrier 324 ± 9 kJ/mol

C[SiH2]N1C[NH:3]1.N#CCO[CH:2]=[CH2:1]>>C[SiH2]N1C[N:3]1[CH:2](OCC#N)[CH3:1]
broken N3–H4; formed C1–H4, C2–N3
reaction energy -110 ± 3 kJ/mol   barrier 214 ± 3 kJ/mol

C=C(C)[C@@H](CC)N[C@@H:1]([OH:2])[Br:3]>>C=C(C)C(CC)N[CH:1]=[O:2].[BrH:3]
broken C1–Br3, O2–H4; formed Br3–H4
reaction energy -9 ± 3 kJ/mol   barrier 14 ± 3 kJ/mol

C=C(C)[C@@H](CC)N[C@@H:1](O)[Br:2]>>C=C(C)C(CC)/[NH+]=[CH:1]\O.[Br-:2]
broken C1–Br2
reaction energy -3 ± 3 kJ/mol   barrier 32 ± 3 kJ/mol

C=C(C)[C@@H](CC)[NH:1][C@H:2](Br)[OH:3]>>Br[CH:2]=[O:3].C=C(C)C(CC)[NH2:1]
broken N1–C2, O3–H4; formed N1–H4
reaction energy +52 ± 3 kJ/mol   barrier 181 ± 3 kJ/mol

C=C(C)[C@@H](CC)[NH:1][C@H:2](Br)[OH:3]>>C=C(C)C(CC)/[N:1]=[CH:2]/Br.[OH2:3]
broken N1–H4, C2–O3; formed O3–H4
reaction energy +57 ± 3 kJ/mol   barrier 276 ± 3 kJ/mol

FC1=NCC[C:1]12[CH2:2][O:3]2>>FC1=NCC[CH:1]1[CH:2]=[O:3]
broken C1–O3, C2–H4; formed C1–H4
reaction energy -87 ± 2 kJ/mol   barrier 220 ± 9 kJ/mol

FC1=NC[CH2:1][C:2]12C[O:3]2>>FC1=NC[CH:1]=[C:2]1C[OH:3]
broken C1–H4, C2–O3; formed O3–H4
reaction energy -66 ± 2 kJ/mol   barrier 254 ± 2 kJ/mol

FC1=N[CH2:1]C[C:2]12C[O:3]2>>FC1=[C:2](C[OH:3])C[CH:1]=N1
broken C1–H4, C2–O3; formed O3–H4
reaction energy -42 ± 2 kJ/mol   barrier 283 ± 3 kJ/mol